[R]COS(=O)(=O)OC: calculated barriers for 7 substituents R (gas phase, no zero-point energy; closed-shell steps only; lowest routes found; from a machine-learned potential, ±3 kJ/mol)

R = hydroxy: COS(=O)(=O)OCO → O=S1(O)(OCO)CO1

| R | barrier (kJ/mol) | reaction energy (kJ/mol) |
|---|---|---|
| hydroxy | 341 | +277 |
| trifluoromethyl | 343 | +244 |
| methylthio | 347 | +261 |
| fluoro | 354 | +247 |
| acetyl | 355 | +259 |
| bromo | 357 | +250 |
| 2-hydroxyethyl | 363 | +281 |